Lowest calculated barriers found (gas phase, no zero-point energy; reactants and products apart; machine-learned potential)

{"reactant": "C=C/C=C/C=C.O=[O+][O-]", "reactions_kcal_mol": [{"product": "C=C/C=C/C1COOO1", "barrier": 3.2, "reaction_energy": -51.6, "error": 0.5, "type": "[3+2] cycloaddition"}, {"product": "C=C[C@H]1OOO[C@@H]1C=C", "barrier": 4.6, "reaction_energy": -48.3, "error": 0.4, "type": "[3+2] cycloaddition"}]}

{"reactant": "C=CC=C.O=COO", "reactions_kcal_mol": [{"product": "C=CC1CO1.O=CO", "barrier": 19.4, "reaction_energy": -46.2, "error": 0.3}]}

{"reactant": "C=C/C=C/CN.Oc1ccccc1", "reactions_kcal_mol": [{"product": "NC[C@H]1C=CC[C@@H]2C=CC=C(O)[C@@H]21", "barrier": 38.5, "reaction_energy": -9.1, "error": 1.0, "type": "[4+2] cycloaddition"}, {"product": "C=CC(CCN)Oc1ccccc1", "barrier": 52.7, "reaction_energy": -12.1, "error": 0.9, "type": "addition"}]}

{"reactant": "C=C/C=C/CCl.Oc1ccccc1", "reactions_kcal_mol": [{"product": "C[C@H](/C=C/CCl)[C@@H]1C=CC=CC1=O", "barrier": 34.7, "reaction_energy": -3.2, "error": 0.9, "type": "addition"}, {"product": "O[C@@]12C=C[C@@H](C=C1)[C@H](/C=C/CCl)C2", "barrier": 37.1, "reaction_energy": 6.9, "error": 0.9, "type": "[4+2] cycloaddition"}, {"product": "C=CC[C@H](CCl)[C@@H]1C=CC=CC1=O", "barrier": 39.9, "reaction_energy": -0.2, "error": 0.9, "type": "addition"}, {"product": "CC(/C=C/CCl)Oc1ccccc1", "barrier": 44.2, "reaction_energy": -12.4, "error": 1.0, "type": "addition"}, {"product": "C=CCC(CCl)Oc1ccccc1", "barrier": 53.2, "reaction_energy": -12.2, "error": 0.9, "type": "addition"}]}